Lowest calculated barriers found (gas phase, no zero-point energy; reactants and products apart; closed-shell steps only; machine-learned potential)

CN1SC([O-])=C=[S+]1.N/C=C(/F)CN

| product | reaction energy (kJ/mol) | barrier (kJ/mol) | kind |
|---|---|---|---|
| CN1SC=C(O)S1.N=C/C(F)=C/N | -69 ± 4 | 46 ± 4 |  |
| CN1SC(=O)[C@H]([C@](F)(C=N)CN)S1 | -240 ± 4 | 127 ± 4 | addition |
| CN([S-])/[S+]=C\C(=O)NC/C(F)=C\N | -111 ± 9 | 174 ± 5 |  |

* * *

C=C=C(C)C(=O)C(C)O

| product | reaction energy (kJ/mol) | barrier (kJ/mol) | kind |
|---|---|---|---|
| C=C=C(C)[C@]1(O)O[C@H]1C | +98 ± 2 | 230 ± 2 |  |
| C=C=C(C)C(=O)C=C.O | +65 ± 2 | 313 ± 2 | loss of water |

* * *

N#CC1=C(N)[C@]2(N1)O[C@H]2O

| product | reaction energy (kJ/mol) | barrier (kJ/mol) | kind |
|---|---|---|---|
| N#CC(=N)/C(N)=C1/OC1O | -19 ± 3 | 117 ± 3 | ring opening |
| N#CC1=C(N)C(O)(C=O)N1 | -79 ± 3 | 144 ± 3 |  |
| N=C=C1N[C@]2(O[C@H]2O)C1=N | +99 ± 3 | 230 ± 3 | [1,5] hydrogen shift |

* * *

BrC1=CCS1

| product | reaction energy (kJ/mol) | barrier (kJ/mol) | kind |
|---|---|---|---|
| C=CC(=S)Br | -29 ± 2 | 114 ± 1 | ring opening |
| BrC1=[S+][CH-]C1 | +166 ± 2 | 251 ± 2 | [1,2] hydrogen shift |
| BrSC1=CC1 | +119 ± 1 | 305 ± 2 |  |
| Br/C=C1/CS1 | +22 ± 1 | 380 ± 2 |  |